Calculated reactions, lowest barriers found (gas phase, no zero-point energy; reactants and products apart; closed-shell steps only)

product, reaction energy, barrier (kcal/mol)

CB1CONC1(C)C
C[BH-]1CO[N+]1=C(C)C	-4.0 ± 0.6	56.8 ± 0.6
C[B-]12CO[NH2+]C1(C)C2	26.3 ± 0.6	61.8 ± 0.6
C=BC(C)(C)NOC	44.8 ± 0.6	66.6 ± 0.6

* * *

BrOC1=CN1.C=CC[SiH2]C
C[SiH2]C[C@@H](C)[C@]1(OBr)C=N1	-66.3 ± 0.7	12.6 ± 0.7  (addition)

* * *

CC[C@@](C)(CO)[C@H](O)Br
Br.CCC(C)(C=O)CO	13.6 ± 0.7	31.9 ± 0.7  (loss of hydrogen bromide)
C=O.CC[C@H](C)[C@H](O)Br	22.6 ± 0.6	95.3 ± 0.6  (loss of formaldehyde)

* * *

C/C(N)=C(\C)C(O)BN
CC(=N)/C(C)=C/BN.O	-0.4 ± 0.6	31.2 ± 0.7  (loss of water)
C[C@@H]1[C@H](O)BN[C@]1(C)N	-10.9 ± 0.6	49.3 ± 0.7
C[C@@H](N)[C@@]1(C)O[C@@H]1BN	6.1 ± 0.6	74.2 ± 0.6

* * *

CC(C)C1(F)OCCO1
CC(C)=C1OCCO1.F	25.1 ± 0.6	46.3 ± 0.6  (loss of hydrogen fluoride)
CC(C)C(=O)OCCF	-3.1 ± 0.6	76.7 ± 0.7
CC(C)=C(F)OCCO	24.7 ± 0.6	77.9 ± 0.6
C1CO1.CC(C)C(=O)F	30.7 ± 0.6	80.4 ± 0.6
CC(C)C(=O)F.CC=O	4.3 ± 0.6	82.0 ± 0.6  (loss of acetaldehyde)
CC(C)C(F)OCC=O	14.1 ± 0.6	97.4 ± 0.6
CC=C1OCCO1.CF	40.5 ± 0.6	105.7 ± 0.6  (loss of fluoromethane)

* * *

CC1(C(=O)Br)CO[SiH2]O1
C=O.CC1=C(Br)O[SiH2]O1	40.0 ± 0.6	52.2 ± 0.7  (loss of formaldehyde)
C[C@@]1(C=O)CO[Si@H](Br)O1	-29.0 ± 0.7	60.4 ± 0.6
C=C(CO[SiH2]O)C(=O)Br	5.6 ± 0.6	71.2 ± 0.6
C/C(CO[SiH]=O)=C(/O)Br	28.0 ± 0.6	84.0 ± 0.7

* * *

CC(N)=C=C(C)O/C=C\N
CC#C[C@@](C)(N)[C@H](N)C=O	-9.7 ± 0.7	29.5 ± 0.7  ([3,3] sigmatropic shift)
CC#CC(C)=N.N/C=C\O	11.8 ± 0.7	40.4 ± 0.7
C.C=C(N)C#CO/C=C\N	33.8 ± 0.7	95.7 ± 0.7  (loss of methane)

* * *

CC/N=C(\ON)OC(C)C
C=CC.CCNC(=O)ON	-4.8 ± 0.7	38.6 ± 0.7  (loss of propene)
CC/N=C(\[NH2+][O-])OC(C)C	23.9 ± 0.7	48.7 ± 0.7  ([1,2] shift of a group)
CCN(C(=O)ON)C(C)C	-24.7 ± 0.7	57.2 ± 0.7  ([1,3] shift of a group)

* * *

CC[C@@]1(F)N[Si@@H]1O
CCC(=N)[SiH](O)F	-53.3 ± 0.5	16.3 ± 0.5
CC[C@@]1(F)[NH2+][Si@@H]1[O-]	16.3 ± 0.5	43.3 ± 0.5
CC[C-](F)/[NH+]=[SiH]\O	17.8 ± 0.5	45.6 ± 2.1  (ring opening)
C/C=C(/F)[SiH](N)O	-24.2 ± 0.5	53.6 ± 0.5

* * *

NSC1(N)CC1=O
C=C([O-])C(=[NH2+])SN	-10.1 ± 0.5	10.0 ± 0.5  (ring opening)
NC(=O)CC(N)=S	-68.7 ± 0.5	31.8 ± 0.5
C=C(N)SN.[C-]#[O+]	-22.4 ± 0.5	34.1 ± 2.1  (retro-[2+1] cycloaddition)
C=C(N)C(=O)SN	-36.4 ± 0.5	36.7 ± 0.5

* * *

C[C@@H]1N[C@@H]2CO[C@@H](C)C1=N2
C/C=C1\N=CNC1C.C=O	-29.3 ± 0.7	15.9 ± 0.7  (retro-[4+2] cycloaddition)
CC1=C2N[C@@H](CO[C@H]2C)N1	-10.8 ± 0.8	75.3 ± 2.1  ([1,3] hydrogen shift)

* * *

Cl[C@@H]1[C@H]2CCN1OC2
C=O.ClC1=CCCN1	-7.3 ± 0.6	67.3 ± 0.6  (loss of formaldehyde)
Cl[C@H]1N[C@@H]2C[C@H]1CO2	-35.9 ± 0.6	75.0 ± 0.6